Loss of formaldehyde: 15 computed examples (gas phase, no zero-point energy; products apart; closed-shell steps only; from a machine-learned potential)

(barrier, reaction energy; eV)
C/N=C(/C)C(C)(C)CO>>C=O.CNC(C)=C(C)C  1.84 ± 0.03  0.83 ± 0.03
C/C(CCO)=N/O>>C=C(C)NO.C=O  2.21 ± 0.02  1.46 ± 0.02
OCC/C=N\O>>C=CNO.C=O  2.24 ± 0.02  1.41 ± 0.02
[BH3-][O+](C)CC=O>>C=O.C[O+]1[BH2-]C1  2.75 ± 0.02  0.71 ± 0.02
COC(=O)C/C(=N\O)C1CCC1>>C=O.O=CC/C(=N\O)C1CCC1  3.63 ± 0.04  1.53 ± 0.04
CC(P)OC=O>>C=O.CC1OP1  3.66 ± 0.02  1.53 ± 0.02
CC(=O)CC/C(CCO)=N/O>>C=O.CC(=O)CC/C(C)=N/O  3.90 ± 0.03  0.76 ± 0.03
C/C(CCO)=N/O>>C=O.CC(C)=NO  4.02 ± 0.02  0.80 ± 0.02
CS/C(C)=C/CCCO>>C=O.CC/C=C(\C)SC  4.03 ± 0.03  0.79 ± 0.03
COCN1C=CCC1=O>>C=O.CC1C=NC(=O)C1  4.08 ± 0.03  0.64 ± 0.03
OCCCC=C=CBr>>C=O.CCC=C=CBr  4.08 ± 0.03  0.78 ± 0.02
C=C(NO)C(CN)CO>>C=C(CCN)NO.C=O  4.20 ± 0.03  0.92 ± 0.03
OC/C(C[SiH3])=N\O>>C=O.O/N=C/C[SiH3]  4.22 ± 0.02  0.94 ± 0.02
C#CC/C(CO)=N/O>>C#CC/C=N/O.C=O  4.25 ± 0.02  0.98 ± 0.02
CCC/C(=N\O)C(=O)OC>>C=O.CCC/C([C]O)=N\O  4.57 ± 0.03  3.66 ± 0.03